Calculated reaction energies (gas phase, electronic energies; relative to separate molecules; products apart, ions in contact; closed-shell steps only)

Start: CC(=S)OCl.NNC(O)NP
1. CC([O-])=S.Cl.NN/C(O)=[NH+]\P; ΔE +24 ± 9 kJ/mol  (loss of hydrogen chloride)


Start: C=CN=C=O.CC(=S)/N=C\Br
1. CC1=N[C@H](Br)C[C@@H](N=C=O)S1; ΔE -167 ± 3 kJ/mol  ([4+2] cycloaddition)
2. CC1(/N=C\Br)SCC=NC1=O; ΔE -66 ± 3 kJ/mol  ([4+2] cycloaddition)
3. C=C(N=C=O)C(Br)/N=C(/C)S; ΔE -101 ± 3 kJ/mol  (addition)
4. C=CN1SC(C)=NC(Br)C1=O; ΔE -70 ± 3 kJ/mol  ([4+2] cycloaddition)
5. C=C=NC(=O)C(C)(S)/N=C\Br; ΔE +32 ± 3 kJ/mol  (addition)


Start: O=C1OC(=O)[C@H]2N[C@H]2S1
1. O=C1NC(C=S)C(=O)O1; ΔE -109 ± 3 kJ/mol
2. N=CC1SC(=O)OC1=O; ΔE -87 ± 3 kJ/mol
3. O=C1O[C@@]2(O)S[C@H]3[C@@H]1N32; ΔE +66 ± 3 kJ/mol
4. O=C1O[C@]2(O)[C@@H]3[C@H](S1)N32; ΔE +117 ± 3 kJ/mol


Start: CCON[SiH2]OCC
1. CCO[SiH](N)OCC; ΔE -350 ± 2 kJ/mol
2. C=C.CCON[SiH2]O; ΔE +64 ± 2 kJ/mol  (loss of ethylene)
3. CC=O.CCO[SiH2]N; ΔE -148 ± 2 kJ/mol  (loss of acetaldehyde)


Start: C/C=C(/F)OC#N
1. C=CC(=O)F.[C-]#[NH+]; ΔE -15 ± 2 kJ/mol
2. C#N.C=CC(=O)F; ΔE -79 ± 2 kJ/mol  (loss of hydrogen cyanide)
3. CC(C#N)C(=O)F; ΔE -184 ± 2 kJ/mol  ([1,3] shift of a group)
4. C=CC1(F)OC1=N; ΔE +36 ± 2 kJ/mol
5. N=C1CC=C(F)O1; ΔE -99 ± 2 kJ/mol
6. CC#COC#N.F; ΔE +165 ± 2 kJ/mol  (loss of hydrogen fluoride)


Start: CC/C=C(/C)C(C)(C)N
1. C/C=C\C(C)=C(C)C.N; ΔE +43 ± 3 kJ/mol  (loss of ammonia)
2. C/C=C/CC.CC(C)=N; ΔE +51 ± 3 kJ/mol


Start: COC(C)=C=C1BNPC1
1. CO/C(C)=C/C1=[BH-][NH+]=PC1; ΔE +11 ± 9 kJ/mol  ([1,4] hydrogen shift)
2. CO/C(C)=C\C1=[BH-][NH+]=PC1; ΔE +15 ± 9 kJ/mol  ([1,4] hydrogen shift)
3. CC(=O)/C(C)=C1\BNPC1; ΔE -139 ± 3 kJ/mol  ([1,3] shift of a group)
4. BNPCC#CC(=C)OC; ΔE +123 ± 3 kJ/mol
5. COC(C)=C=C(BN)C=P; ΔE +79 ± 3 kJ/mol


Start: C[C@H](O)[C@H]1C[C@@H]1S
1. C[C@@H](C=S)[C@H](C)O; ΔE -31 ± 2 kJ/mol
2. CC(O)CCC=S; ΔE -27 ± 2 kJ/mol
3. C=C[C@H]1C[C@@H]1S.O; ΔE +59 ± 2 kJ/mol  (loss of water)
4. CC(=O)CC(C)S; ΔE -98 ± 2 kJ/mol
5. C/C=C1/CC1S.O; ΔE +98 ± 2 kJ/mol  (loss of water)
6. C/C=C\CC(O)S; ΔE -26 ± 2 kJ/mol
7. CC(C=O)CCS; ΔE -65 ± 2 kJ/mol